Partners for C=CC[Si](C)(C)Cl: lowest calculated barriers found (gas phase, electronic energies; reactants and products apart; closed-shell steps only; ±0.6 kcal/mol)

| partner | products | barrier (kcal/mol) | reaction energy (kcal/mol) |
|---|---|---|---|
| methylborane | CBCCC[Si](C)(C)Cl | -6 | -33 |
| dimethylborane | CB(C)CCC[Si](C)(C)Cl | 1 | -32 |
| phosphaethene | CPC/C=C/[Si](C)(C)Cl | 14 | -31 |
| hydrogen chloride | CC(Cl)C[Si](C)(C)Cl | 32 | -20 |
| cyclopentadiene | C[Si](C)(Cl)CCCC1C=CC=C1 | 34 | -22 |
| hydrogen cyanide | C[Si](C)(Cl)/C=C/CC=N | 34 | -9 |
| methanethiol | CSC(C)C[Si](C)(C)Cl | 46 | -23 |
| silane | C[Si](C)(Cl)CCC[SiH3] | 50 | -29 |
| ethanol | CCOC(C)C[Si](C)(C)Cl | 50 | -17 |
| methyl vinyl ether | C=CCC=C.CO[Si](C)(C)Cl | 88 | -29 |